[R]CC(=N)N ([1,3] hydrogen shift): computed barriers for 8 substituents R (electronic energies, gas phase; closed-shell steps only; lowest routes found)

R = trifluoromethyl: N=C(N)CC(F)(F)F → [NH-]/C([NH3+])=C/C(F)(F)F

R,barrier / kJ/mol,reaction energy / kJ/mol
cyano,278 ± 2,143 ± 2
trimethylsilyl,297 ± 2,200 ± 2
trifluoromethyl,315 ± 2,179 ± 2
chloro,316 ± 1,207 ± 1
mercapto,317 ± 1,215 ± 2
H,320 ± 1,222 ± 1
methyl,332 ± 1,231 ± 1
cyclopropyl,335 ± 2,216 ± 2